Retro-[2+1] cycloaddition, calculated barrier and reaction energy (gas phase, no zero-point energy; products apart; from a machine-learned potential)

(barrier, reaction energy; kJ/mol)
CC[C@H]1C(=O)[C@@H]1N=S>>CC/C=C/N=S.[C-]#[O+]  34 ± 9  -97 ± 9
C/C=C/N1CC1=O>>C=N/C=C/C.[C-]#[O+]  116 ± 2  -64 ± 2
O=C1NC1NO>>N=CNO.[C-]#[O+]  130 ± 2  -102 ± 2
C/C=C\C1=CC1=O>>C#C/C=C\C.[C-]#[O+]  145 ± 1  -18 ± 1